Computed activation energies (gas phase, electronic energies; closed-shell steps only; from a machine-learned potential)

**NC(CB(O)O)C(=O)O**

| product | barrier (kJ/mol) | kind |
|---|---|---|
| NC1CB(O)OC1(O)O | 164 ± 3 |  |
| NC1CB(O)OC1=O.O | 175 ± 3 | loss of water |
| C=CC(=O)O.NB(O)O | 201 ± 3 |  |
| N.O=C(O)/C=C/B(O)O | 259 ± 3 | loss of ammonia |
| OB(O)CC1NC1(O)O | 315 ± 3 |  |
| NCCB(O)O.O=C=O | 328 ± 3 | loss of carbon dioxide |

**N[C@@H](O)C[C@@H]1CO1**

| product | barrier (kJ/mol) | kind |
|---|---|---|
| N.O=CCC1CO1 | 182 ± 2 | loss of ammonia |
| N=CCC1CO1.O | 236 ± 2 | loss of water |
| NC(O)CCC=O | 260 ± 9 |  |
| CC(=O)CC(N)O | 266 ± 9 |  |

**NC(CC(=O)O)C1CC1**

| product | barrier (kJ/mol) | kind |
|---|---|---|
| OC1(O)CC(C2CC2)N1 | 252 ± 3 |  |
| C=C(O)O.NC=C1CC1 | 285 ± 3 |  |
| CC(N)C1CC1.O=C=O | 328 ± 3 | loss of carbon dioxide |
| NC(C=C(O)O)C1CC1 | 332 ± 3 | [1,3] hydrogen shift |
| NC(C=C=O)C1CC1.O | 342 ± 3 | loss of water |
| C1CC1.N=CCC(=O)O | 430 ± 3 |  |
| N[C@@H]1CC(=O)[C@H]1CCO | 444 ± 3 |  |

**C=C(C)CCN**

| product | barrier (kJ/mol) | kind |
|---|---|---|
| C=C(C)C.C=N | 210 ± 2 |  |
| C=CC(=C)C.N | 268 ± 2 | loss of ammonia |
| CC1(C)CC1N | 296 ± 2 |  |
| CC1(C)CCN1 | 312 ± 2 |  |
| C=C.C=C(C)N | 348 ± 2 | loss of ethylene |
| CC1(CN)CC1 | 364 ± 9 |  |
| C.C#CCCN | 487 ± 2 | loss of methane |

**CN(C)CC(N)OC(F)(F)F**

| product | barrier (kJ/mol) | kind |
|---|---|---|
| CN(C)CC=N.OC(F)(F)F | 123 ± 3 |  |
| CN(C)[CH-]C([NH3+])OC(F)(F)F | 313 ± 3 | [1,3] hydrogen shift |
| CN(C)/C=C\OC(F)(F)F.N | 343 ± 3 | loss of ammonia |

**COC(=O)C(N)CC=O**

| product | barrier (kJ/mol) | kind |
|---|---|---|
| C=CO.COC(=O)C=N | 183 ± 3 |  |
| CO[C@@]1(O)OC=C[C@@H]1N | 206 ± 3 |  |
| COC(=O)C(N)/C=C\O | 209 ± 3 |  |
| COC(=O)C(N)/C=C/O | 299 ± 3 | [1,3] hydrogen shift |
| CO/C(O)=C(\N)CC=O | 326 ± 3 | [1,3] hydrogen shift |